Calculated reaction energies (gas phase, no zero-point energy; reactants and products apart; ±3 kJ/mol)

From C=CO.N=C=NCC(F)F

| product | reaction energy (kJ/mol) | kind |
|---|---|---|
| N=C(CC=O)NCC(F)F | -134 | addition |
| N=CN(CC=O)CC(F)F | -99 | addition |
| C=NC(=N)CC(O)C(F)F | -90 |  |


From C=CO.N=C=NCO

| product | reaction energy (kJ/mol) | kind |
|---|---|---|
| CC(O)OCN=C=N | -92 | addition |
| OCCN=C=NCO | -73 | addition |


From C=CO.CC#CCN=C=N

| product | reaction energy (kJ/mol) | kind |
|---|---|---|
| CC#CCNC(=N)CC=O | -131 | addition |
| C/C(=C\CN=C=N)CC=O | -182 | addition |
| C=CO/C(N)=N\CC#CC | -75 | addition |
| C=C=C(CN=C=N)C(C)O | -95 | addition |
| C=CO/C(=C/C)CN=C=N | -111 | addition |
| CC#CCN(C=N)CC=O | -96 | addition |
| CC#CCN=C=NCCO | -64 | addition |


From COCCN=C=N.O

| product | reaction energy (kJ/mol) | kind |
|---|---|---|
| COCC/N=C(/N)O | -82 | addition |
| COCCNC(=N)O | -94 | addition |
| CO.N=C=NCCO | +18 |  |


From N=C=NCCO.O

| product | reaction energy (kJ/mol) | kind |
|---|---|---|
| N=C(O)NCCO | -99 | addition |
| N/C(O)=N/CCO | -101 | addition |


From N=C=NCC1CCC1.O

| product | reaction energy (kJ/mol) | kind |
|---|---|---|
| N/C(O)=N/CC1CCC1 | -84 | addition |
| N=C(O)NCC1CCC1 | -97 | addition |